Isomers, calculated energies in kcal/mol (gas phase, no zero-point energy; best shapes found; from a machine-learned potential)

isomer,energy
CC1(F)CCONC1,0
CC1(CF)CCON1,5 ± 1
C=CC(C)(CF)NO,18 ± 1
C=C(CF)CCON,24 ± 1

isomer,energy
CC(=O)CC(C)(O)Cl,0
CC(=O)CC(O)CCl,7 ± 1
C=C(O)CC(C)(O)Cl,13 ± 1

isomer,energy
CS/C=C/[O-],0
[CH2-]SCC=O,27 ± 1
CS/[C-]=C/O,35 ± 1
[CH2-]S/C=C/O,46 ± 1

isomer,energy
CC(Br)CCC=O,0
BrC1CCCOC1,1 ± 1
BrC1CCOCC1,1 ± 1
C[C@H]1C[C@@H](Br)CO1,4 ± 1
CCCC(Br)C=O,4 ± 1
C=CCC(Br)CO,14 ± 1
C=C(Br)CCCO,15 ± 1

isomer,energy
C/N=C1\N[C@@H](Br)CC[C@@H]1C,0
CN1C[C@H]2CC[C@H](Br)N[C@H]21,21 ± 1
CN1C[C@H]2C[CH-][C@H](Br)[NH2+][C@H]21,94 ± 1

isomer,energy
NCCNC=O,0
OC1NCCN1,11 ± 1
NCC/N=C/O,13 ± 1
NC1NCCO1,13 ± 1
N=COCCN,17 ± 1

isomer,energy
C=C=C(C)SC1=CC(N)CB1,0
CC#CC[C@H]1C(=S)BC[C@H]1N,4 ± 1
C=C=C(C)SC1=CC2C[BH-]1[NH2+]2,7 ± 1

isomer,energy
CN(C)C1CC=NC1,0
C=NC(C)C/C=N/C,7 ± 1
C=N/C=C\CN(C)C,20 ± 1
CN(C)C1[CH-][NH+]=CC1,37 ± 1

isomer,energy
CC/C=C/[O-],0
CC/[C-]=C/O,37 ± 1
CC/C=[C-]/O,38 ± 1
C[CH-]/C=C/O,38 ± 2
[CH2-]CCC=O,41 ± 1
[CH2-]C/C=C/O,54 ± 2

isomer,energy
C=CC(=O)O[SiH2]ON,0
NOC1C[SiH2]OC1=O,19 ± 1
NOC1=C(O)O[SiH2]C1,40 ± 1
NOC(=C=O)C[SiH2]O,49 ± 1
NOC(C=O)C[SiH]=O,54 ± 1